Easiest reactions found, calculated (gas phase, no zero-point energy; reactants and products apart; closed-shell steps only)

From C#CC(C)N=C.C1N=N[C@@H]2O[C@H]12
  C=N[C@H](C)C(=C)N1N=C[C@H]2O[C@H]21   barrier 188 ± 4 kJ/mol   energy change -185 ± 4 kJ/mol
  C=N[C@@H](C)C(=C)N1N=C[C@H]2O[C@H]21   barrier 191 ± 4 kJ/mol   energy change -182 ± 4 kJ/mol
  C=N[C@H](C)C(=C)N1C[C@H]2OC2=N1   barrier 322 ± 4 kJ/mol   energy change 48 ± 4 kJ/mol
  C=N[C@@H](C)C(=C)N1C[C@H]2OC2=N1   barrier 329 ± 4 kJ/mol   energy change 59 ± 4 kJ/mol

---

From CC(=O)C1C=CCN1
  CC=O.c1cc[nH]c1   barrier 227 ± 2 kJ/mol   energy change 6 ± 2 kJ/mol
  C/C([O-])=C1\C=CC[NH2+]1   barrier 248 ± 2 kJ/mol   energy change 92 ± 2 kJ/mol
  C/C(O)=C1/C=CCN1   barrier 275 ± 2 kJ/mol   energy change 30 ± 2 kJ/mol
  C=C(O)C1C=CCN1   barrier 295 ± 2 kJ/mol   energy change 39 ± 2 kJ/mol
  C1=CNCC1.C=C=O   barrier 309 ± 3 kJ/mol   energy change 113 ± 2 kJ/mol
  O=C1C[C@@H]2CCN[C@H]12   barrier 312 ± 9 kJ/mol   energy change 16 ± 2 kJ/mol

---

From CC(=C=N)CO.CN/N=C/CN
  C/N=N/[C@@H](CN)[C@@](C)(C=N)CO   barrier 159 ± 4 kJ/mol   energy change -132 ± 4 kJ/mol

---

From C/C=C/P(C)C(Br)N=C=O
  C/P=C/C(C)C(=O)/N=C\Br   barrier 161 ± 3 kJ/mol   energy change 65 ± 3 kJ/mol
  C=P/C=C/C.O=C/N=C\Br   barrier 275 ± 3 kJ/mol   energy change 188 ± 3 kJ/mol
  CC=C=PC.O=C/N=C\Br   barrier 280 ± 3 kJ/mol   energy change 220 ± 3 kJ/mol
  CCC1C(=O)N=C(Br)P1C   barrier 286 ± 3 kJ/mol   energy change -37 ± 3 kJ/mol

---

From CC=C1COC1.COCC(S)S
  CCC1(SC(S)COC)COC1   barrier 183 ± 4 kJ/mol   energy change -106 ± 4 kJ/mol
  COC[C@@H](S)S[C@@H](C)C1COC1   barrier 199 ± 9 kJ/mol   energy change -105 ± 4 kJ/mol

---

From CC(Br)CCP.O=C1N/C1=C/F
  CC(Br)CCP.O=C1N=C1CF   barrier 132 ± 9 kJ/mol   energy change -57 ± 4 kJ/mol
  CC(Br)CCPNC(=C=O)CF   barrier 141 ± 9 kJ/mol   energy change -212 ± 4 kJ/mol

---

From C=C[SiH](Cl)NOC(C)=O
  C=CN[SiH](Cl)OC(C)=O   barrier 207 ± 3 kJ/mol   energy change -297 ± 3 kJ/mol
  C=C[Si](N)(Cl)OC(C)=O   barrier 214 ± 3 kJ/mol   energy change -352 ± 3 kJ/mol
  C=C[Si](=N)Cl.CC(=O)O   barrier 269 ± 3 kJ/mol   energy change -35 ± 3 kJ/mol
  CC(=O)/C=C\[SiH](Cl)NO   barrier 352 ± 3 kJ/mol   energy change 33 ± 3 kJ/mol

---

From C#C/C(O)=C\N.N#CC12[CH-][S+]1N2
  N#C[C@@]12C=C=C(O)[C@@H](N)[C@@H]1SN2   barrier 106 ± 4 kJ/mol   energy change -85 ± 4 kJ/mol
  NC1N=C(C2=CSN2)C=C=C1O   barrier 112 ± 4 kJ/mol   energy change -39 ± 4 kJ/mol

---

From C=C(OC)N(C)C(C)N
  C/N=C(\C)OC.CC=N   barrier 177 ± 3 kJ/mol   energy change 15 ± 3 kJ/mol
  C/N=C(\C)OC.C=CN   barrier 196 ± 3 kJ/mol   energy change 28 ± 3 kJ/mol
  C=C(NC)OC.CC=N   barrier 258 ± 3 kJ/mol   energy change 67 ± 3 kJ/mol
  CCC(=O)N(C)C(C)N   barrier 270 ± 3 kJ/mol   energy change -147 ± 3 kJ/mol
  C/N=C(/CC(C)N)OC   barrier 272 ± 3 kJ/mol   energy change -50 ± 3 kJ/mol
  C.C=C(OC)N(C)C=N   barrier 383 ± 3 kJ/mol   energy change 36 ± 3 kJ/mol

---

From CC(=S)/N=C\Br.CC1CN2ON=C12
  C/C(S)=N/[C@@H](Br)[C@@H]1[C@@H](C)C2=NON21   barrier 168 ± 4 kJ/mol   energy change -100 ± 4 kJ/mol

---

From CC(=O)CC1(O)CCCO1
  C=C(C)O.O=C1CCCO1   barrier 144 ± 2 kJ/mol   energy change 52 ± 2 kJ/mol
  C/C(O)=C/C1(O)CCCO1   barrier 245 ± 2 kJ/mol   energy change 30 ± 2 kJ/mol
  C=C(C)O.OC1=CCCO1   barrier 252 ± 2 kJ/mol   energy change 156 ± 2 kJ/mol
  CC(=O)CC1=CCCO1.O   barrier 274 ± 2 kJ/mol   energy change 82 ± 2 kJ/mol
  C=C(O)CC1(O)CCCO1   barrier 281 ± 2 kJ/mol   energy change 35 ± 2 kJ/mol
  CC(=O)C/C(O)=C/CCO   barrier 310 ± 2 kJ/mol   energy change 55 ± 2 kJ/mol
  CCCOC(=O)CC(C)=O   barrier 334 ± 2 kJ/mol   energy change -22 ± 2 kJ/mol
  C=CCC(O)(O)CC(C)=O   barrier 349 ± 2 kJ/mol   energy change 39 ± 2 kJ/mol
  C=C=O.CC1(O)CCCO1   barrier 395 ± 2 kJ/mol   energy change 116 ± 2 kJ/mol

---

From C[C@@](N)(O)[C@H](C#N)CO
  CC(=O)C(C#N)CO.N   barrier 159 ± 3 kJ/mol   energy change 51 ± 3 kJ/mol
  CC(N)=O.N=C=CCO   barrier 174 ± 3 kJ/mol   energy change 116 ± 3 kJ/mol
  CC(=N)C(C#N)CO.O   barrier 225 ± 3 kJ/mol   energy change 70 ± 3 kJ/mol
  CC(=N)O.N=C=CCO   barrier 229 ± 3 kJ/mol   energy change 160 ± 3 kJ/mol
  C/C(N)=C(/C#N)CO.O   barrier 244 ± 3 kJ/mol   energy change 51 ± 3 kJ/mol
  C=O.CC(N)(O)C=C=N   barrier 252 ± 3 kJ/mol   energy change 205 ± 3 kJ/mol
  C[C@@]1(N)OC(=N)[C@@H]1CO   barrier 346 ± 3 kJ/mol   energy change 57 ± 3 kJ/mol